Lowest calculated barriers found (electronic energies, gas phase; products apart; ±3 kJ/mol)

reaction, barrier, reaction energy (kJ/mol)
C=NP(C(C)=O)C(O)=S >> C=N/P=C(/C)O.O=C=S  135  -30
C=NP(C(C)=O)C(O)=S >> C=NP(C(C)=O)C(=O)S  145  -7
C=NP(C(C)=O)C(O)=S >> C/N=P\C(C)=O.O=C=S  209  9
C=NP(C(C)=O)C(O)=S >> C=NP1C(=C)OC1(O)S  256  116
CC#CC1NCNB1[SiH3] >> C=NC(C#CC)B(N)[SiH3]  213  27
CC#CC1NCNB1[SiH3] >> CC#CC1[NH2+]CN=[B-]1[SiH3]  286  136
CC#CC1NCNB1[SiH3] >> C=C=C=CNCNB[SiH3]  347  116
CC#CC1NCNB1[SiH3] >> C/C=C1\C2B([SiH3])NCN12  359  10